Easiest reactions found, calculated (gas phase, electronic energies; reactants and products apart; closed-shell steps only)

CN/C=C(/N)S.FCC1C[SiH2]1
1. CN/C=C(/N)S[SiH2]CCCF; barrier 22.3 ± 0.8 kcal/mol, energy change -56.1 ± 0.8 kcal/mol


CNC(N)(F)C#N
1. CNC(=N)C#N.F; barrier 32.6 ± 0.5 kcal/mol, energy change 5.0 ± 0.5 kcal/mol
2. C/N=C(/N)C#N.F; barrier 54.6 ± 0.5 kcal/mol, energy change 5.6 ± 0.5 kcal/mol
3. CF.N#CC(=N)N; barrier 88.4 ± 0.5 kcal/mol, energy change 13.8 ± 0.5 kcal/mol


CC#CN(C)O.CC#C[SiH2]O
1. CC#C[Si@H](O)[C@@H](C)[C]N(C)O; barrier 24.3 ± 0.8 kcal/mol, energy change -29.5 ± 0.8 kcal/mol


CC1=CC(F)S1.Cc1con(C)c1=O
1. C=C1S[C@H](F)[C@@H]1[C@]1(C)CON(C)C1=O; barrier 44.8 ± 1.0 kcal/mol, energy change -17.4 ± 1.0 kcal/mol


CC[C@]1(C(C)C)C[C@H]1C
1. C/C=C/C(CC)C(C)C; barrier 68.0 ± 2.0 kcal/mol, energy change -7.1 ± 0.4 kcal/mol
2. CCC(=C(C)C)C(C)C; barrier 72.5 ± 0.4 kcal/mol, energy change -7.4 ± 0.4 kcal/mol
3. CC=C(C(C)C)C(C)C; barrier 78.5 ± 0.4 kcal/mol, energy change -6.8 ± 0.4 kcal/mol


NOC/C=C\S
1. C=CC=S.NO; barrier 31.2 ± 0.5 kcal/mol, energy change 11.4 ± 0.4 kcal/mol
2. N.S=CC1CO1; barrier 41.9 ± 2.1 kcal/mol, energy change -11.4 ± 0.4 kcal/mol
3. C1=CSOC1.N; barrier 44.9 ± 2.1 kcal/mol, energy change -20.3 ± 0.4 kcal/mol
4. NO/C=C/C=S.[H][H]; barrier 48.5 ± 0.4 kcal/mol, energy change 25.4 ± 0.4 kcal/mol
5. C=CCS.N=O; barrier 48.5 ± 0.6 kcal/mol, energy change 25.0 ± 0.4 kcal/mol


CCC(C)C(=O)OCN
1. C=N.CCC(C)C(=O)O; barrier 29.4 ± 0.6 kcal/mol, energy change 19.0 ± 0.6 kcal/mol
2. CCCC.O=C1NCO1; barrier 108.2 ± 0.6 kcal/mol, energy change 25.5 ± 0.6 kcal/mol


CO/C=C(/N)C(=C=CF)OC
1. COC(=C(\N)C=O)/C(C)=C/F; barrier 48.8 ± 0.8 kcal/mol, energy change -44.9 ± 0.8 kcal/mol


CP1CCC12CCC2
1. CPCCC1=CCC1; barrier 53.9 ± 2.1 kcal/mol, energy change 8.4 ± 0.6 kcal/mol
2. C=C.CP=C1CCC1; barrier 64.3 ± 2.1 kcal/mol, energy change 31.8 ± 0.6 kcal/mol


CO[C@@]1(O)C[C@@H](C)C1
1. CC1CC(=O)C1.CO; barrier 46.0 ± 0.3 kcal/mol, energy change 11.8 ± 0.3 kcal/mol
2. COC(=O)CC(C)C; barrier 64.6 ± 0.3 kcal/mol, energy change -29.2 ± 0.3 kcal/mol
3. COC1=CC(C)C1.O; barrier 69.4 ± 0.3 kcal/mol, energy change 20.4 ± 0.3 kcal/mol


NSON=C=O
1. OC1=NOSN1; barrier 47.9 ± 0.5 kcal/mol, energy change 1.9 ± 0.4 kcal/mol
2. N=S.O=C=NO; barrier 60.4 ± 0.4 kcal/mol, energy change 33.1 ± 2.0 kcal/mol


C/N=C(/F)CF.CC1=C(F)NO1
1. CN[C@](F)(CF)[C@]1(C)ON=C1F; barrier 15.4 ± 0.9 kcal/mol, energy change -38.9 ± 0.8 kcal/mol
2. CN[C@](F)(CF)[C@@]1(C)ON=C1F; barrier 19.1 ± 0.9 kcal/mol, energy change -39.2 ± 0.8 kcal/mol
3. CN([C@H](F)CF)[C@@]1(C)ON=C1F; barrier 38.1 ± 0.8 kcal/mol, energy change -33.8 ± 0.8 kcal/mol